Isomers, calculated energies in kcal/mol (gas phase, electronic energies; best shapes found; machine-learned potential)

| isomer | energy |
|---|---|
| c1ccc(Cc2ccon2)cc1 | 0.0 |
| C1=C[C@@H]2[C@H](C=C1)[C@H]2c1ccon1 | 35.0 ± 0.8 |
| C1=C2Cc3ccccc3C1ON2 | 61.0 ± 0.8 |
| C1=C[C@@H]2C3=C[C@H]1[C@H]1ON=C(C3)[C@H]12 | 69.7 ± 0.8 |

| isomer | energy |
|---|---|
| C=C(C=N)CN | 0.0 |
| NCC1=CNC1 | 22.1 ± 0.4 |
| C1NCC12CN2 | 31.3 ± 0.4 |

| isomer | energy |
|---|---|
| CC1=CC(C(C)F)=NCN1 | 0.0 |
| CC1=C/C(=C(\C)F)NCN1 | 6.7 ± 0.7 |
| C=NC(/C=C(/C)N)=C(/C)F | 20.9 ± 0.7 |
| CC(=N)C1CN/C1=C(/C)F | 28.5 ± 0.7 |
| C/N=C1\C(=C(/C)N)C1(C)F | 48.1 ± 0.7 |

| isomer | energy |
|---|---|
| FC(=S)C1CCC1 | 0.0 |
| FC(S)=C1CCC1 | 10.3 ± 0.5 |
| FCCCC#CS | 17.2 ± 0.5 |

| isomer | energy |
|---|---|
| CC(=C=O)/C(C)=N/S | 0.0 |
| C/C(=N\S)C1CC1=O | 23.8 ± 0.6 |
| C/C(NS)=C1\CC1=O | 34.5 ± 0.6 |
| C/C(=N\S)C1=C(O)C1 | 42.1 ± 0.6 |

| isomer | energy |
|---|---|
| C[C@@H]1OCCC(=O)[C@@H]1C=O | 0.0 |
| CC1OCCC(=O)/C1=C/O | 3.3 ± 0.4 |
| C/C=C(\CO)C(=O)CC=O | 9.8 ± 0.5 |
| C/C=C(/CO)C(=O)CC=O | 13.2 ± 0.4 |
| C=CC(=O)/C(=C/O)C(C)O | 13.4 ± 0.4 |
| CC1OCC=C(O)/C1=C/O | 13.9 ± 0.4 |
| C=COC(C)/C(C=O)=C\O | 23.6 ± 0.4 |

| isomer | energy |
|---|---|
| N=C(N)COC(=O)O | 0.0 |
| NC1(CO)NOC1=O | 59.1 ± 0.6 |
| NC1(NO)COC1=O | 60.5 ± 0.6 |
| N[C@@]12CO[C@]1(O)N2O | 102.3 ± 0.6 |

| isomer | energy |
|---|---|
| BO/[N+]([O-])=C\C | 0.0 |
| [BH3-]O[N+](=O)C=C | 39.6 ± 0.5 |
| [BH3-]O[N+]1=CCO1 | 57.3 ± 0.5 |

| isomer | energy |
|---|---|
| CC1CC=C(F)C(C)(C)S1 | 0.0 |
| CC(=S)CCC(F)=C(C)C | 14.7 ± 0.7 |
| C=C(C)SC(C)(C)C(=C)F | 21.8 ± 0.7 |

| isomer | energy |
|---|---|
| C[C@@H]1C(=O)NC[C@]1(C)O | 0.0 |
| CCC1(O)CNC(=O)C1 | 1.5 ± 0.6 |
| CCC1(C)CN=C(O)O1 | 11.1 ± 0.6 |
| CCC(C)(O)CN=C=O | 12.0 ± 0.6 |